Calculated reactions (gas phase, electronic energies; closed-shell steps only; from a machine-learned potential, ±1.4 kJ/mol)

C=[C:4]1C(=[CH2:1])CC[CH:2]1[OH:3]>>C=[C:4]=C(CC[CH:2]=[O:3])[CH3:1]
broken C2–C4, O3–H5; formed C1–H5
Ea = 262 kJ/mol

C=C1CCC([OH:1])[C:2]1=[CH2:3]>>C=C1CC[C@@H]2[O:1][C@:2]12[CH3:3]
broken O1–H4; formed O1–C2, C3–H4
Ea = 265 kJ/mol

C=C1C[CH2:1][CH:2]([OH:3])C1=C>>C=C1C[CH:1]=[CH:2]C1=C.[OH2:3]
broken C1–H4, C2–O3; formed O3–H4
Ea = 286 kJ/mol

C=C1CC[CH:1]([OH:2])[C:3]1=C>>C=C(CC[CH:1]=[O:2])[CH:3]=C
broken C1–C3, O2–H4; formed C3–H4
Ea = 358 kJ/mol

C=C1C[CH2:1][CH:2]([OH:3])C1=C>>C=C(C[CH3:1])C(=C)[CH:2]=[O:3]
broken C1–C2, O3–H4; formed C1–H4
Ea = 365 kJ/mol